[1,3] shift of a group, calculated reaction energy (gas phase, no zero-point energy; from a machine-learned potential)

reaction energy in kJ/mol
CC#CC1=CC(=O)OC1([O-])F | C/[C-]=C(\F)C1=CC(=O)OC1=O | 84 ± 3
C=C(S[SiH3])C1=CC(C)NO1 | C=C(S[SiH3])C(=O)[C@H]1N[C@H]1C | -105 ± 3
C=C1OC12CCC2 | O=C1CC12CCC2 | -18 ± 1
CC(=N)[C@H]1[C@@H](F)N1C=S | CC(=N)[C@@H]1SC=N[C@@H]1F | -129 ± 3
N#CC/C(F)=C1/CNC1S | N#CCC(F)(S)C1=CNC1 | 9 ± 3